Easiest reactions found, calculated (gas phase, no zero-point energy; products apart; from a machine-learned potential, ±0.8 kcal/mol)

reactant: N[C@@]12N=C[C@@H](NC(=O)S1)C2=S
product: NC1=[N+]=C[C@H]2NC(=O)S[C@@]12[S-]
reaction energy: 3 kcal/mol
barrier: 9 kcal/mol

reactant: N[C@@]12N=C[C@@H](NC(=O)S1)C2=S
product: NC1=N[C@H]2OC(=S)N[C@H]2C1=S
reaction energy: -11 kcal/mol
barrier: 37 kcal/mol

reactant: N[C@@]12N=C[C@@H](NC(=O)S1)C2=S
product: N[C@@]12N=C[C@@H](N=C(O)S1)C2=S
reaction energy: 9 kcal/mol
barrier: 44 kcal/mol

reactant: N[C@@]12N=C[C@@H](NC(=O)S1)C2=S
product: N=C1OSC2=CC=NC2(N)S1
reaction energy: 27 kcal/mol
barrier: 58 kcal/mol

reactant: N[C@@]12N=C[C@@H](NC(=O)S1)C2=S
product: N[C@]1(S)N=C[C@@H](N=C=O)C1=S
reaction energy: 10 kcal/mol
barrier: 65 kcal/mol

reactant: N[C@@]12N=C[C@@H](NC(=O)S1)C2=S
product: N=CC1NC(=O)SC(=N)C1=S
reaction energy: 7 kcal/mol
barrier: 67 kcal/mol

reactant: CP(C)[C@@H]1CC[C@@H](C(F)F)C1=O
product: C=PC.OC1=CCCC1C(F)F
reaction energy: 42 kcal/mol
barrier: 51 kcal/mol

reactant: CP(C)[C@@H]1CC[C@@H](C(F)F)C1=O
product: CP(C)C(=C=O)CCCC(F)F
reaction energy: 17 kcal/mol
barrier: 88 kcal/mol

reactant: CP(C)[C@@H]1CC[C@@H](C(F)F)C1=O
product: CP(C)C(C=O)C/C=C/C(F)F
reaction energy: 25 kcal/mol
barrier: 92 kcal/mol